Computed reactions and their energies (gas phase, no zero-point energy; reactants and products apart; closed-shell steps only)

COC1NN1CSN=N
- COC1N[NH+]1C[S-].N#N: reaction energy -36.5 ± 0.6 kcal/mol
- COC1NN1CS.N#N: reaction energy -57.8 ± 0.6 kcal/mol
- C=NC(NNN=S)OC: reaction energy -6.9 ± 0.7 kcal/mol
- COC(N)/N=C/SN=N: reaction energy -36.0 ± 0.6 kcal/mol

NC1=NCC=C1CO
- NC1=C(CO)CC=N1: reaction energy +7.8 ± 0.6 kcal/mol
- Nc1[nH]ccc1CO: reaction energy -3.1 ± 0.6 kcal/mol
- N=C1NCC=C1CO: reaction energy +1.4 ± 0.6 kcal/mol
- C=O.NC1=NCC=C1: reaction energy +22.4 ± 0.6 kcal/mol
- N=C=NC/C=C/CO: reaction energy +27.3 ± 0.6 kcal/mol

C=N[SiH2]C(=C)OC
- COC12CCN1[SiH2]2: reaction energy +30.2 ± 0.5 kcal/mol
- C=N[SiH2]C(=O)CC: reaction energy -15.6 ± 0.5 kcal/mol
- C#N.C=C([SiH3])OC: reaction energy +21.4 ± 0.5 kcal/mol

C=C1OC[C@@H]2CO[C@]12Br
- C=CCOC(=C)C(=O)Br: reaction energy -6.2 ± 0.6 kcal/mol
- Br.C=C1OCC2=C1OC2: reaction energy +44.1 ± 0.7 kcal/mol
- C=C1OCC=C1Br.C=O: reaction energy +9.0 ± 0.6 kcal/mol
- C=C1OCC(CBr)C1=O: reaction energy -24.4 ± 0.6 kcal/mol

C[C@@H]1[C@H]2CCC[C@]1(Cl)O2
- C/C=C/CCCC(=O)Cl: reaction energy -7.8 ± 0.6 kcal/mol
- C/C=C(\Cl)CCCC=O: reaction energy +1.1 ± 0.7 kcal/mol
- C[C@@H]1C=CCC[C@@]1(O)Cl: reaction energy -14.1 ± 0.6 kcal/mol
- C[C@H]1C(Cl)=CCC[C@H]1O: reaction energy -9.4 ± 0.6 kcal/mol

C=CC(=C)CF.C=CC/N=C\P
- FCC1=CCCC(C/N=C\P)C1: reaction energy -46.6 ± 0.8 kcal/mol
- C=CCN(C=P)CCC(=C)CF: reaction energy -23.4 ± 0.8 kcal/mol

C=C1[C@@H](N)[C@@H]1O.C=CC(F)NO
- C=C[C@H](F)NO[C@]1(C)[C@@H](N)[C@@H]1O: reaction energy -28.8 ± 0.8 kcal/mol
- C=C1[C@@H](O)[C@@H]1NCC[C@H](F)NO: reaction energy -21.0 ± 0.8 kcal/mol

N/C(C#CCl)=C1/NCO1
- C=[NH+]/C([O-])=C(/N)C#CCl: reaction energy -10.6 ± 2.1 kcal/mol
- C=O.N=C=C(N)C#CCl: reaction energy +19.0 ± 0.6 kcal/mol
- C=N/C(O)=C(/N)C#CCl: reaction energy -19.3 ± 0.6 kcal/mol

CC(=C=CC=S)C(=O)C#CBr
- C/C(=C\C=C=S)C(=O)C#CBr: reaction energy -11.9 ± 0.8 kcal/mol

S=C1C=CC[B-]12S[SH+]2
- S=C1C=CCB1SS: reaction energy -0.4 ± 0.6 kcal/mol
- S=C/C=C\CB1SS1: reaction energy +3.9 ± 0.6 kcal/mol

C=C1[C@@H](C)[C@@]1(C)OC(=O)S
- C=C1[C@@H](C)[C@@]1(C)O.O=C=S: reaction energy +0.4 ± 0.7 kcal/mol
- CC1=C(COC(=O)S)C1C: reaction energy +11.6 ± 0.7 kcal/mol
- C=C(OC(=O)S)/C(C)=C\C: reaction energy -17.7 ± 0.7 kcal/mol
- C=C1C(=C)C1C.O=C(O)S: reaction energy +24.5 ± 0.7 kcal/mol
- C=C(C(=O)S)C(C)C(C)=O: reaction energy -28.1 ± 0.7 kcal/mol
- C=C/C(C)=C(\C)OC(=O)S: reaction energy -21.0 ± 0.7 kcal/mol

CO[C@@H](C)O[C@@H](N)F
- COC(C)OC=N.F: reaction energy +10.5 ± 0.6 kcal/mol
- COC(C)O.N=CF: reaction energy +16.9 ± 0.6 kcal/mol
- C=COC.NC(O)F: reaction energy +19.4 ± 0.6 kcal/mol